COCC(C)=O with 5 partners: lowest calculated barriers found (gas phase, electronic energies; reactants and products apart; machine-learned potential)

| partner | products | barrier (kcal/mol) | reaction energy (kcal/mol) |
|---|---|---|---|
| phosphaethene | CO/C=C(/C)OPC | 25.0 ± 0.6 | -24.8 ± 0.6 |
| hydrogen fluoride | COCC(C)(O)F | 32.1 ± 0.5 | -12.2 ± 0.5 |
| methylamine | CNC(C)(O)COC | 25.7 ± 0.6 | -12.6 ± 0.6 |
| trimethylamine | COCC(C)O.[CH]N(C)C | 51.2 ± 0.8 | 40.9 ± 0.7 |
| vinyl alcohol | COCC(C)(O)CC=O | 16.6 ± 0.4 | -22.2 ± 0.4 |